Lowest calculated barriers found (electronic energies, gas phase; products apart; closed-shell steps only)

C#C[C@](C)(CC)[C@H](C)BO
1. BO.C#CC(C)(C=C)CC; barrier 46.0 ± 0.7 kcal/mol; energy change 31.8 ± 0.7 kcal/mol
2. C=C=C(C)CC.C=CBO; barrier 52.7 ± 0.7 kcal/mol; energy change 16.8 ± 0.7 kcal/mol
3. C=C1OB[C@@H](C)[C@@]1(C)CC; barrier 58.4 ± 0.7 kcal/mol; energy change -25.9 ± 0.7 kcal/mol
4. C=C=C(C)CC.CC=BO; barrier 74.1 ± 0.7 kcal/mol; energy change 42.0 ± 0.7 kcal/mol

C=C(OC)OC#CSS
1. C=C(OC)OC=C=S=S; barrier 40.3 ± 0.7 kcal/mol; energy change -2.1 ± 0.6 kcal/mol  ([1,4] hydrogen shift)
2. COC(=O)CC#CSS; barrier 41.6 ± 0.7 kcal/mol; energy change -45.3 ± 0.6 kcal/mol  ([1,3] shift of a group)
3. C#COC.O=C=CSS; barrier 44.3 ± 0.6 kcal/mol; energy change 8.3 ± 0.6 kcal/mol
4. C=C(OC)OC1=CS1=S; barrier 53.1 ± 2.1 kcal/mol; energy change 8.9 ± 0.6 kcal/mol
5. C=C=O.CC(=C=O)SS; barrier 64.1 ± 0.9 kcal/mol; energy change -37.3 ± 0.6 kcal/mol  (loss of ketene)

BC1=NC1
1. [BH2-]=C[N+]#C; barrier 66.3 ± 0.3 kcal/mol; energy change 0.2 ± 0.3 kcal/mol

CO[C@H](C)[C@]1(OC)C[C@@H](C)O1
1. C=C(OC)C(C)OC.CC=O; barrier 50.0 ± 0.5 kcal/mol; energy change 13.2 ± 0.4 kcal/mol  (retro-[2+2] cycloaddition)
2. C=CC.COC(=O)C(C)OC; barrier 53.9 ± 0.5 kcal/mol; energy change -3.7 ± 0.5 kcal/mol  (retro-[2+2] cycloaddition)